Isomers by computed energy, kcal/mol (electronic energies, gas phase; best shapes found; ±0.5 kcal/mol)

CNC(=O)C(C)COC  0.0
C/N=C(/O)C(C)COC  14.5
C[NH2+]/C([O-])=C(/C)COC  40.0

C/C=C\CC=C=N  0.0
C/C=C\CC#CN  11.6
CCC1CC1=C=N  13.7
CC/C=C1/CC1=N  17.8
C=C1C(=N)C1CC  19.6